Computed reactions and their energies (gas phase, no zero-point energy; reactants and products apart; closed-shell steps only; machine-learned potential)

Reactions of CC([SiH3])C1CCC1
  C/C=C\CCC[SiH3]   ΔE = -20 ± 2 kJ/mol
  CC/C=C/C(C)[SiH3]   ΔE = -24 ± 2 kJ/mol
  C=C(CC)C(C)[SiH3]   ΔE = -26 ± 2 kJ/mol
  CC[C@@H]1C[C@H]([SiH3])C1   ΔE = -4 ± 2 kJ/mol


Reactions of C=CCN1CNN=C1CCl
  C=CC.ClCc1nc[nH]n1   ΔE = -75 ± 3 kJ/mol  (loss of propene)
  C=CCN1C=[NH+][N-]C1CCl   ΔE = 108 ± 3 kJ/mol  (hydrogen shift)
  C=CC[NH+]1CN=N[C-]1CCl   ΔE = 148 ± 3 kJ/mol  (hydrogen shift)
  C=CCN1CN=[NH+][C-]1CCl   ΔE = 116 ± 3 kJ/mol  ([1,2] hydrogen shift)
  C=CCN1C=NNC1=C.Cl   ΔE = 22 ± 3 kJ/mol  (loss of hydrogen chloride)
  C=CCN1C(=C)NNC1Cl   ΔE = 24 ± 3 kJ/mol
  C=CCN1CN=NC1CCl   ΔE = 24 ± 3 kJ/mol
  C[C@H]1CN2CNN=C2[C@@H]1Cl   ΔE = -63 ± 3 kJ/mol


Reactions of N/N=C(\Br)[C@H]1CS[C@H]1N
  N=CC(CS)/C(Br)=N/N   ΔE = 3 ± 3 kJ/mol
  N=CSCC/C(Br)=N/N   ΔE = -8 ± 3 kJ/mol


Reactions of CCC1=CC(C)N=C1
  CCC1=CN=C(C)C1   ΔE = -5 ± 2 kJ/mol  ([1,5] hydrogen shift)
  CCc1c[nH]c(C)c1   ΔE = -57 ± 2 kJ/mol  ([1,5] hydrogen shift)
  CCC1=CN=CC1C   ΔE = 15 ± 2 kJ/mol  ([1,5] shift of a group)
  CCc1ccn(C)c1   ΔE = -27 ± 2 kJ/mol  ([1,5] shift of a group)


Reactions of O=CC(=S)N=O.OCOC#CCl
  O=N/C(=C/O)SOCOC#CCl   ΔE = -44 ± 9 kJ/mol  (addition)
  O=CC(S)(N=O)OCOC#CCl   ΔE = -55 ± 9 kJ/mol  (addition)


Reactions of CS(=O)(=O)/C=C/N
  CS(=O)(=O)CC=N   ΔE = 7 ± 2 kJ/mol  ([1,3] hydrogen shift)
  C=S(=O)(O)/C=C/N   ΔE = 200 ± 2 kJ/mol  ([1,3] hydrogen shift)
  CS(=O)(O)=C=CN   ΔE = 215 ± 2 kJ/mol  ([1,3] hydrogen shift)
  C#CN.CS(=O)O   ΔE = 208 ± 2 kJ/mol
  CS(=O)(O)=CC=N   ΔE = 171 ± 2 kJ/mol  ([1,5] hydrogen shift)
  C.N=CC=S(=O)=O   ΔE = 159 ± 2 kJ/mol  (loss of methane)


Reactions of CCO/C(=C/OC)C(C)S
  C=C.COCC(=O)C(C)S   ΔE = 30 ± 3 kJ/mol  (loss of ethylene)
  CCO[C@H](/C=[O+]/C)[C@@H](C)[S-]   ΔE = 187 ± 9 kJ/mol  ([1,3] hydrogen shift)
  CCO.COC#CC(C)S   ΔE = 166 ± 3 kJ/mol  (loss of ethanol)


Reactions of CCC(C)C#CCO
  C=C.CC=C=CCO   ΔE = 110 ± 2 kJ/mol  (loss of ethylene)
  CCC(C)/C=C1\CO1   ΔE = 29 ± 1 kJ/mol
  C#CC(C)CC.C=O   ΔE = 83 ± 1 kJ/mol  (loss of formaldehyde)